Loss of carbon dioxide, calculated barrier (gas phase, no zero-point energy; closed-shell steps only)

(barrier; kcal/mol)
CC1(O)CNOC1=O → CC(=O)CN.O=C=O: 39 ± 2
CC#CCCCCC(=O)O → CC#CCCCC.O=C=O: 77 ± 1
NC(=O)CCCCC(=O)O → CCCCC(N)=O.O=C=O: 77 ± 1
N#CCCCCCC(=O)O → CCCCCC#N.O=C=O: 77 ± 1
O=C(O)CCCOS(=O)(=O)O → CCCOS(=O)(=O)O.O=C=O: 77 ± 1
C[BH2-][S+]=C=NCCC(=O)O → C[BH2-][S+]=C=NCC.O=C=O: 78 ± 1
O=C(O)C1CC=NC1 → C1=NCCC1.O=C=O: 78 ± 1
C#CCCCCC(=O)O → C#CCCCC.O=C=O: 78 ± 1
COC(=O)CCCC(=O)O → CCCC(=O)OC.O=C=O: 80 ± 1
N#CC1(O)CCOC1=O → C/C=C(/O)C#N.O=C=O: 80 ± 1
O=C(O)CCCOP(=O)(O)O → CCCOP(=O)(O)O.O=C=O: 82 ± 1
COC(=O)C1(C(C)=S)CC1 → CC(=S)C1(C)CC1.O=C=O: 98 ± 1